Calculated reaction energies (gas phase, electronic energies; reactants and products apart; ±0.03 eV)

From C/C(=C/F)NO.CSc1ccco1
- CSC1=C[C@H]([C@@H](F)/C(C)=N\O)CO1: ΔE -0.96 eV  (addition)
- CS[C@H]1OC=C[C@@H]1[C@@H](F)/C(C)=N\O: ΔE -1.01 eV  (addition)
From CCC(F)(C=C=N)ON
- CC/C(=C/C#N)ON.F: ΔE -0.38 eV  (loss of hydrogen fluoride)
- CCC(=C=C=N)ON.F: ΔE +1.20 eV  (loss of hydrogen fluoride)
- CCC(F)(CC#N)ON: ΔE -1.20 eV